Computed reactions and their energies (electronic energies, gas phase; products apart; from a machine-learned potential, ±0.6 kcal/mol)

Reactions of NC1CCC=C1C=S
  [NH3+]C1CC=C/C1=C\[S-]   energy change 33.6 kcal/mol  ([1,4] hydrogen shift)
  [S-]/C=C1/[C@@H]2CC[C@H]1[NH2+]2   energy change 55.2 kcal/mol  (ring closure (ring of 4))
  S=C[C@@]12CCC[C@@H]1N2   energy change 10.2 kcal/mol
  N/C=C(/C=S)C1CC1   energy change 16.8 kcal/mol  ([1,3] shift of a group)
  C1=C2CCCC2NS1   energy change 3.4 kcal/mol

* * *

Reactions of C=CC(Cl)(CCF)ON
  C=C/C(=C/CF)ON.Cl   energy change 16.9 kcal/mol  (loss of hydrogen chloride)
  C=C=C(CCF)ON.Cl   energy change 31.0 kcal/mol  (loss of hydrogen chloride)
  C/C=C(\Cl)CCF.N=O   energy change 22.9 kcal/mol
  C=CC(Cl)(C=C)ON.F   energy change 13.8 kcal/mol  (loss of hydrogen fluoride)

* * *

Reactions of C=CC(=C)[SiH2]N
  N[SiH2]C1=CCC1   energy change 9.3 kcal/mol  (ring closure (ring of 4))
  C/C=C1/C[SiH]1N   energy change 16.1 kcal/mol
  C=C1[SiH2]NC1C   energy change 11.1 kcal/mol
  C=CC1(C)N[SiH2]1   energy change 28.8 kcal/mol

* * *

Reactions of FC1C2=NON21
  N#CC(F)N=O   energy change -91.9 kcal/mol
  O=NC1=NC1F   energy change -55.7 kcal/mol  (ring opening)
  N=C(F)C#[N+][O-]   energy change -95.7 kcal/mol
  O=NC1N=C1F   energy change -59.3 kcal/mol